Isomers by computed energy, kcal/mol (electronic energies, gas phase; best shapes found; ±0.4 kcal/mol)

CC(=O)[C@@H]1CC[C@H](C)C1 < C[C@@]1(O)C[C@@H]2CC[C@H]1C2 < CC(=O)CC1CCCC1 < C/C(O)=C/C1CCCC1 < C=C(O)CC1CCCC1 < C[C@@H](O)C[C@H]1C=CCC1 < C[C@@]1(O)C[C@H]2CCC[C@H]21 < CCCC/C=C\C(C)=O
0.0, 1.7, 1.8, 12.0, 13.1, 15.4, 15.9, 16.3

---

CB1CCC(C)O1 < CC1CCCBO1 < C=CCCCBO < C=CC(C)OBC < BOC(C)CC=C
0.0, 10.1, 24.2, 29.0, 39.3